Loss of ammonia: 10 computed examples (gas phase, electronic energies; products apart; closed-shell steps only; ±0.6 kcal/mol)

(reaction energy; kcal/mol)
- CC[C@H](Cl)[C@](N)(O)[C@@H](O)S → CC[C@H](Cl)C(=O)[C@@H](O)S.N: 11.5
- N[C@@H](CCO)[C@H](N)O → N.NC(C=O)CCO: 13.5
- NNC(N)PO → N.N/N=C/PO: 7.2
- CC/C(=C/S)C(N)N → CC/C(C=N)=C/S.N: 8.6
- C=C1CC1(N)CSN → C=C1C=C1CSN.N: 29.7
- C=C(O)C(Cl)CNN → C=C(O)C(Cl)C=N.N: -10.7
- CCOC(C)(N)CCS → CCO/C(C)=C\CS.N: 17.1
- CN(N)C1(C)CSCO1 → C=NC1(C)CSCO1.N: -9.3
- CS[C@]1(N)CNCC[C@@H]1C → CSC1=CNCCC1C.N: 10.3
- CC[C@](C)(N)N[C@](C)([SiH3])SC → C=C(CC)NC(C)([SiH3])SC.N: 13.8